Calculated reaction energies (gas phase, electronic energies; reactants and products apart; machine-learned potential, ±0.8 kcal/mol)

reactant: COC(=O)OCC(N)=O.NO
product: COC(=O)OCC(N)(O)NO
reaction energy: -2.5 kcal/mol

reactant: COC(=O)OCC(N)=O.NO
product: COC(=O)OCC(=O)NO.N
reaction energy: 0.0 kcal/mol

reactant: COC(=O)OCC(N)=O.NO
product: COC(O)(ON)OCC(N)=O
reaction energy: +1.6 kcal/mol